Isomers by computed energy, kJ/mol (gas phase, electronic energies; best shapes found; ±3 kJ/mol)

C/C(=C\C=O)C(C)Br < C/C(=C/C=O)C(C)Br < C/C(Br)=C(C)/C=C\O < C=C(Br)/C(C)=C/CO
0, 3, 37, 65

CN(C)C1(C)CC=CC1=O < CN(C)C1(C)C=CC=C1O < CN(C)[C@@]1(C)C(=O)[C@H]2C[C@H]21 < C=C/C=C(/[O-])C(C)=[N+](C)C < CN(C)C1(C)CC=C=C1O
0, 48, 115, 155, 267